Isomers by computed energy, kcal/mol (gas phase, no zero-point energy; best shapes found; from a machine-learned potential, ±0.8 kcal/mol)

| isomer | energy |
|---|---|
| [NH+]#CN(CCc1ccccc1)[B-](F)(F)F | 0.0 |
| C=C1C=CC=CC1C(=N)[N+](=C)[B-](F)(F)F | 33.0 |
| [NH+]#CN(C1CC12C=CCC=C2)[B-](F)(F)F | 44.4 |

| isomer | energy |
|---|---|
| COC1=NN(C)CCC(=O)C1 | 0.0 |
| COC1=NN2CCC(O)(C1)C2 | 0.5 |
| CO[C@]12CC(=O)[C@H]1CN(C)N2 | 19.0 |
| COC1=N[NH+](C)CC=C([O-])C1 | 44.9 |